Calculated reaction path (gas phase, electronic energies; ±2 kJ/mol)

C[C@H](Cl)C1=N[C@H]1F → C[C@H](Cl)[C@@]1(F)C=N1 ([1,3] shift of a group)

12
reactant, positions in Å
C -1.3 0.8 -0.4
C -0.0 1.0 0.4
Cl 1.1 2.1 -0.5
C 0.7 -0.3 0.5
N 1.0 -1.1 1.5
C 1.3 -1.5 0.1
F 0.4 -2.5 -0.4
H -2.0 0.1 0.1
H -1.1 0.3 -1.4
H -1.8 1.7 -0.5
H -0.2 1.4 1.3
H 2.3 -1.7 -0.3

12
transition state, 222 kJ/mol above the reactant
C -1.3 0.7 -0.5
C -0.0 0.9 0.3
Cl 1.1 2.0 -0.5
C 0.7 -0.4 0.5
N 1.2 -1.2 1.5
C 1.6 -1.3 0.3
F -0.2 -1.9 -0.4
H -2.0 0.0 0.1
H -1.1 0.3 -1.4
H -1.8 1.7 -0.6
H -0.2 1.3 1.3
H 2.3 -1.8 -0.3

12
product, 7 kJ/mol relative to the reactant
C -1.2 0.7 -0.8
C -0.2 0.7 0.4
Cl 1.2 1.8 -0.0
C 0.4 -0.7 0.6
N 1.6 -1.0 1.4
C 1.6 -1.3 0.2
F -0.7 -1.6 0.9
H -2.0 0.0 -0.5
H -0.7 0.4 -1.7
H -1.6 1.7 -0.9
H -0.6 1.0 1.3
H 2.3 -1.7 -0.5

Changing bonds at start, saddle and product (Å; atoms numbered as listed): C6–F7 1.36, 1.97, 2.40; C4–F7 2.40, 1.96, 1.37


O=c1[nH]c(F)co1 → Oc1nc(F)co1 ([1,3] hydrogen shift)

9
reactant, positions in Å
O -1.9 -1.4 0.8
C -1.0 -0.6 0.4
N 0.4 -0.8 0.4
C 0.9 0.3 -0.2
F 2.2 0.4 -0.3
C -0.1 1.2 -0.6
O -1.3 0.6 -0.2
H 0.8 -1.6 0.8
H -0.1 2.1 -1.1

9
transition state, 230 kJ/mol above the reactant
O -1.5 -1.5 0.9
C -0.8 -0.5 0.4
N 0.5 -0.7 0.4
C 1.0 0.4 -0.2
F 2.3 0.6 -0.4
C -0.0 1.2 -0.6
O -1.2 0.6 -0.2
H -0.1 -1.8 1.0
H -0.1 2.2 -1.1

9
product, 21 kJ/mol relative to the reactant
O -1.5 -1.4 0.9
C -0.6 -0.6 0.4
N 0.7 -0.7 0.3
C 1.1 0.5 -0.3
F 2.4 0.7 -0.5
C 0.0 1.2 -0.6
O -1.1 0.5 -0.2
H -1.0 -2.2 1.2
H -0.1 2.2 -1.1

Changing bonds at start, saddle and product (Å; atoms numbered as listed): N3–H8 1.00, 1.30, 2.41; O1–H8 2.69, 1.41, 0.96


O=C(F)SCP → C=P.OC(F)=S

10
reactant, positions in Å
O 0.3 -0.6 1.9
C -0.0 0.5 1.6
F 0.2 1.5 2.5
S -0.7 1.2 0.2
C -0.8 -0.4 -0.8
P 0.8 -0.9 -1.6
H -1.5 -0.2 -1.5
H -1.1 -1.2 -0.1
H 1.1 0.3 -2.1
H 1.6 -0.8 -0.5

10
transition state, 199 kJ/mol above the reactant
O 1.0 -0.3 1.5
C 0.1 0.6 1.6
F 0.4 1.5 2.5
S -1.3 0.9 0.6
C -0.8 -0.5 -1.2
P 0.8 -1.2 -1.3
H -1.1 0.3 -1.8
H -1.6 -1.2 -0.9
H 1.4 0.0 -1.8
H 1.0 -0.8 0.5

10
product, 124 kJ/mol relative to the reactant
O 0.7 0.2 1.4
C -0.2 1.1 1.8
F 0.1 1.6 2.9
S -1.7 1.4 1.1
C -0.4 -1.0 -1.5
P 1.1 -1.6 -1.6
H -0.7 0.0 -1.8
H -1.2 -1.6 -1.0
H 1.7 -0.5 -2.2
H 0.4 -0.2 0.6

Changing bonds at start, saddle and product (Å; atoms numbered as listed): S4–C5 1.81, 2.30, 3.72; P6–H10 1.41, 1.80, 2.73; O1–H10 2.70, 1.12, 0.97